Computed reactions, easiest found (gas phase, no zero-point energy; products apart; machine-learned potential)

From C=C[C@]12C(=C)[C@H]1N(C)C2=S
- C=CC1=C([S-])[N+](C)=CC1=C: energy change -152 ± 9 kJ/mol   Ea = 35 ± 9 kJ/mol
- C=CC12C=C1CS/C2=N\C: energy change 17 ± 3 kJ/mol   Ea = 210 ± 9 kJ/mol
- C#C[C@@H]1[C@@H](C=C)C(=S)N1C: energy change -44 ± 3 kJ/mol   Ea = 253 ± 9 kJ/mol
From CC(=O)C(N)(F)CO
- CC(=O)/C(N)=C/O.F: energy change 35 ± 2 kJ/mol   Ea = 170 ± 2 kJ/mol
- CC(=O)C(=N)CO.F: energy change 60 ± 2 kJ/mol   Ea = 196 ± 2 kJ/mol
- C/C(O)=C(/N)F.C=O: energy change 146 ± 2 kJ/mol   Ea = 202 ± 2 kJ/mol
- C[C@]1(O)OC[C@]1(N)F: energy change 45 ± 2 kJ/mol   Ea = 229 ± 2 kJ/mol
- C[C@]1(O)N[C@]1(F)CO: energy change 112 ± 2 kJ/mol   Ea = 239 ± 2 kJ/mol
- C.NC1(F)COC1=O: energy change 67 ± 2 kJ/mol   Ea = 368 ± 2 kJ/mol
From CC#COC(C)C(N)=C=N
- C/C=C(/N)C(=N)C(C)=C=O: energy change -231 ± 3 kJ/mol   Ea = 62 ± 3 kJ/mol
- C/C=C(\N)C(=N)C(C)=C=O: energy change -241 ± 3 kJ/mol   Ea = 73 ± 3 kJ/mol
- C=CC(N)=C=N.CC=C=O: energy change -49 ± 3 kJ/mol   Ea = 127 ± 3 kJ/mol
- CC#CO[C@H](C)[C@@]1(N)C=N1: energy change 47 ± 3 kJ/mol   Ea = 273 ± 3 kJ/mol